Calculated reaction energies (gas phase, no zero-point energy; reactants and products apart; closed-shell steps only)

Reactant: CON(S)CS.S=NC[C-]1C2O[S+]12
Product: CON(CS)S/[SH]=N/C[C-]1C2O[S+]12
Reaction energy: -7.9 ± 2.2 kcal/mol

Reactant: CON(S)CS.S=NC[C-]1C2O[S+]12
Product: CON(S)CSC1(CN=S)COS1
Reaction energy: -18.9 ± 2.2 kcal/mol

Reactant: O[BH2-][NH2+]CCCO
Product: C=CC[NH2+][BH2-]O.O
Reaction energy: 14.9 ± 0.5 kcal/mol

Reactant: O[BH2-][NH2+]CCCO
Product: CCCO.NBO
Reaction energy: -26.4 ± 0.5 kcal/mol

Reactant: O[BH2-][NH2+]CCCO
Product: O=CCC[NH2+][BH2-]O.[H][H]
Reaction energy: 24.1 ± 0.5 kcal/mol

Reactant: O[BH2-][NH2+]CCCO
Product: C=O.CC[NH2+][BH2-]O
Reaction energy: 21.0 ± 0.5 kcal/mol

Reactant: O[BH2-][NH2+]CCCO
Product: CC(O)C[NH2+][BH2-]O
Reaction energy: -7.1 ± 0.5 kcal/mol